Loss of methanethiol: 9 computed examples (electronic energies, gas phase; products apart; closed-shell steps only; from a machine-learned potential)

barrier, reaction energy in eV
C/N=C(\C=C/O)SC>>CN=C=CC=O.CS  1.65 ± 0.02  0.99 ± 0.02
C#CC(O)(SC)/C(=C/F)CC>>C#CC(=O)/C(=C/F)CC.CS  1.79 ± 0.03  0.26 ± 0.03
CN[C@@](C)(SC)[C@H](F)S>>C/N=C(/C)C(F)S.CS  2.02 ± 0.03  0.71 ± 0.03
CN[C@@](C)(SC)[C@H](F)S>>CN/C(C)=C(/F)S.CS  2.16 ± 0.03  0.80 ± 0.03
C/C=C(/N)CSC>>C=CC(=C)N.CS  2.56 ± 0.02  0.88 ± 0.02
C[SiH2]C(C)(Br)SC>>C=C(Br)[SiH2]C.CS  2.97 ± 0.09  1.06 ± 0.02
CN1CSCC1(C)CS>>C=C1CSCN1C.CS  3.53 ± 0.03  0.92 ± 0.03
CC(=C=O)C(O)CS>>CC(=C=O)C=O.CS  3.55 ± 0.02  0.35 ± 0.02
CCC(C)C(=O)CS>>CCC(C)=C=O.CS  3.87 ± 0.02  1.28 ± 0.02